[R]C=O with dimethylamine (addition): computed barriers against R (electronic energies, gas phase; relative to separate molecules; closed-shell steps only; lowest routes found; from a machine-learned potential, ±1.9 kJ/mol)

R = methyl: CC=O.CNC → CNCC(C)O

| R | barrier (kJ/mol) | reaction energy (kJ/mol) |
|---|---|---|
| methyl | 311 | -75 |
| dimethylamino | 314 | 1 |
| aminomethyl | 318 | -75 |
| hydroxy | 333 | -21 |
| amino | 333 | -17 |
| trifluoromethyl | 336 | -116 |